Lowest calculated barriers found (electronic energies, gas phase; relative to separate molecules; products in contact; from a machine-learned potential)

CS.N#C[N+](=O)[O-]
1. CSON(O)C#N; Ea = 128 ± 2 kJ/mol; reaction energy -14 ± 2 kJ/mol
2. CSC(=N)[N+](=O)[O-]; Ea = 138 ± 2 kJ/mol; reaction energy -159 ± 2 kJ/mol
3. C[S-].N#C[N+](=O)O; Ea = 144 ± 9 kJ/mol; reaction energy 121 ± 9 kJ/mol
4. C=[SH+].N#CN([O-])O; Ea = 173 ± 9 kJ/mol; reaction energy 166 ± 9 kJ/mol
5. CSN=C=[N+]([O-])O; Ea = 175 ± 2 kJ/mol; reaction energy 63 ± 2 kJ/mol
6. CO[N+](=O)C#N.[SH-]; Ea = 253 ± 9 kJ/mol; reaction energy 183 ± 9 kJ/mol